Loss of ethanol, calculated (electronic energies, gas phase; products apart; closed-shell steps only; from a machine-learned potential, ±0.6 kcal/mol)

(barrier, reaction energy; kcal/mol)
CCOC1(C)[BH-](C)[NH+]1C>>CCO.C[B-]1=C(C)[NH+]1C  92.9  36.2
OCCC(S)Br>>CCO.S=CBr  87.2  23.3
CCOC(C)(N)CCS>>C=C(N)CCS.CCO  52.5  17.1
N[C@@H](CCO)[C@H](N)O>>CCO.N=CC(N)O  101.8  23.4
CCOC(O)(O)SP>>CCO.O=C(O)SP  38.4  -3.0
CCOC(C)(C)NP>>CC(C)=NP.CCO  55.8  19.6
C[C@H](O)[C@@H](O)CCN>>CCO.NCCC=O  98.1  21.2
CCOC1(C)[BH-](C)[NH+]1C>>CCO.C[BH-]1C(C)=[N+]1C  49.7  23.7
CCOC(C)(C)NP>>C=C(C)NP.CCO  60.4  20.3